Calculated reactions, lowest barriers found (electronic energies, gas phase; products apart; ±0.02 eV)

Reactions of C=C1SCC1OCS
* C=C1SCC1O.C=S, barrier 1.83 eV; ΔE 0.77 eV
* CC1=CCS1.O=CS, barrier 2.11 eV; ΔE 0.00 eV
* C=CC(C=S)OCS, barrier 4.42 eV; ΔE 0.28 eV